Calculated start, saddle point and product (gas phase, electronic energies; ±4 kJ/mol)

CSC(=O)Cc1cccs1.C[S-] → CSC([O-])(Cc1cccs1)SC (addition)

Reactant (Å):
C 0.6 -0.8 0.7
C -0.5 -0.1 -0.2
O -1.6 -0.0 0.1
S 0.2 0.8 -1.5
C -1.3 1.5 -2.2
C 0.9 0.0 1.9
C 0.1 0.3 2.9
C 0.8 1.2 3.9
C 2.1 1.5 3.5
S 2.5 0.8 2.0
H 0.1 -1.8 1.0
H 1.4 -1.1 0.1
H -1.8 2.1 -1.4
H -1.9 0.7 -2.5
H -1.0 2.2 -3.0
H -0.9 -0.0 3.0
H 0.3 1.5 4.8
H 2.8 2.1 4.0
C -0.7 -2.1 -3.4
S -0.1 -2.8 -1.8
H -0.3 -2.7 -4.2
H -0.3 -1.1 -3.5
H -1.8 -2.1 -3.4

Transition state (Å), 2 kJ/mol above it:
C 0.7 -1.0 0.6
C -0.4 -0.4 -0.3
O -1.6 -0.2 0.1
S 0.3 0.7 -1.5
C -1.2 1.5 -2.0
C 1.0 -0.1 1.8
C 0.1 0.3 2.8
C 0.7 1.2 3.7
C 2.0 1.5 3.4
S 2.5 0.8 1.9
H 0.3 -1.9 1.0
H 1.6 -1.2 0.0
H -1.7 2.1 -1.2
H -1.9 0.8 -2.4
H -1.0 2.2 -2.8
H -0.9 -0.1 2.9
H 0.3 1.5 4.6
H 2.7 2.2 3.9
C -0.8 -2.0 -3.3
S -0.3 -2.5 -1.7
H -0.4 -2.6 -4.1
H -0.4 -1.0 -3.5
H -1.9 -1.9 -3.4

Product (Å), at -35 kJ/mol:
C 0.7 -1.3 0.5
C -0.1 -0.9 -0.7
O -1.3 -0.7 -0.6
S 0.8 0.5 -1.7
C -0.1 1.9 -1.0
C 0.7 -0.2 1.5
C -0.4 0.3 2.2
C -0.1 1.4 3.0
C 1.2 1.8 3.0
S 2.1 0.7 1.9
H 0.2 -2.2 0.9
H 1.7 -1.5 0.2
H 0.4 2.3 -0.1
H -1.1 1.5 -0.8
H -0.1 2.7 -1.7
H -1.4 -0.1 2.0
H -0.8 2.0 3.6
H 1.7 2.6 3.5
C -1.0 -2.1 -3.1
S 0.3 -2.4 -1.9
H -1.3 -3.0 -3.6
H -0.6 -1.4 -3.9
H -1.8 -1.7 -2.6

Bond lengths, start to saddle to product (Å; atoms in order): C2-S20 3.13, 2.58, 1.96